[1,5] shift of a group: 12 computed examples (gas phase, no zero-point energy; closed-shell steps only)

(barrier; kcal/mol)
CC(=O)/C=C\OC(F)(F)F → C/C(=C/C=O)OC(F)(F)F: 75.8 ± 0.7
CC(=O)C/C=C\C(=O)CS → C=C/C=C(/CS)OC(C)=O: 41.6 ± 0.8
COCC(=O)/C=C\CC(=O)O → C=C/C=C(/COC)OC(=O)O: 51.6 ± 0.4
SC(=C/Cl)/N=N\C1=CCC1 → S/C1=N/N=C=CCCC1Cl: 52.4 ± 0.7
CC/C=C\C(=O)CN → C=C/C=C(/CN)OC: 77.8 ± 0.6
CO/C(C)=C(/C)C(=S)SCl → CS/C(SCl)=C(/C)C(C)=O: 51.8 ± 0.8
CC(=O)/C=C\CC(=O)O → C=C/C=C(/C)OC(=O)O: 50.0 ± 0.4
COC(=C=C=S)N(C)C → C/N=C(/C#CSC)OC: 75.6 ± 0.7
OCC#CN1OC=CC=C1O → OCC#CC1C=CC(O)=NO1: 44.6 ± 0.8
CC(=O)N/C=C\C(=O)CCN → CC(=O)O/C(=C\C=N)CCN: 62.6 ± 0.8
CC(=O)/C=C\Oc1ccccc1 → C/C(=C/C=O)Oc1ccccc1: 46.7 ± 0.5
CCCC(=O)/C=C\C1CO1 → CCCC1=CC=COCO1: 53.8 ± 2.1